Easiest reactions found, calculated (electronic energies, gas phase; products apart; machine-learned potential, ±0.7 kcal/mol)

reaction, barrier, reaction energy (kcal/mol)
CO[C@@H](C(C)=C=N)[C@H](C)N >> CO[C@@H]([C-](C)C#N)[C@H](C)[NH3+]  32.6  +28.6
CO[C@@H](C(C)=C=N)[C@H](C)N >> C/C=C(/OC)C(C)=C=N.N  75.3  +13.2